[1,5] hydrogen shift, calculated barrier (gas phase, no zero-point energy; closed-shell steps only)

(barrier; eV)
- C[C@H]1OC(P)=C(C=O)O[C@@H]1[SiH3] → C[C@H]1OC(=P)/C(=C\O)O[C@@H]1[SiH3]: 0.96 ± 0.03
- PC1=CCN=C1 → PC1=CN=CC1: 1.20 ± 0.02
- ClC#CC1=NCC=C1 → ClC#Cc1ccc[nH]1: 1.46 ± 0.02
- C/C(Cl)=C(C=O)/C=C\O → CC(Cl)/C(C=O)=C\C=O: 1.65 ± 0.03
- C=CC/C(C(=C)C=O)=C(/C)S → C=CC/C(C(=C)S)=C(/C)C=O: 1.65 ± 0.03
- C=C=C(N=C)O/C=N/N → C#C/C(=N\C)O/C=N/N: 1.67 ± 0.03
- C=CN(C)C(S)COC → C/C=[N+](\C)C([S-])COC: 1.80 ± 0.03
- N#CC1=CCCC=C1O → N#CC1=C(O)CCC=C1: 1.82 ± 0.03
- CC1=C(O)C1C(F)=C=S → C=C1C(=[OH+])C1/C(F)=C/[S-]: 1.85 ± 0.09
- N#CC1=CCCC=C1O → N#CC1=C(O)C=CCC1: 1.92 ± 0.03
- C/C(F)=C(C)/C(Cl)=C(\C)F → C=C(F)/C(Cl)=C(/C)C(C)F: 1.94 ± 0.03
- Cc1c[nH]cc1Cl → CC1=C(Cl)C=NC1: 2.06 ± 0.02
- CC1=CBCC=N1 → CC1=NCCB=C1: 2.18 ± 0.02
- C=C(C)C(=C=N)CNC → C=[NH+]C/C(=C/[NH-])C(=C)C: 2.33 ± 0.03
- C=NC1(N)CN=C(CF)C1 → C=[NH+]C1(N)C[N-]/C(=C\F)C1: 2.82 ± 0.03
- CC1=CC/C1=N\N → CC1=C(N=N)CC1: 3.33 ± 0.02
- BrCCc1ccco1 → BrC/C=C1/C=CCO1: 3.85 ± 0.03
- O=CCC(Br)c1cccs1 → O=CC/C(Br)=C1/C=CCS1: 4.08 ± 0.03
- FC(F)(F)c1ccc(CCBr)cc1 → FC(F)(F)C1C=CC(=CCBr)C=C1: 4.16 ± 0.04
- CC(Br)c1cccs1 → C/C(Br)=C1\C=CCS1: 4.20 ± 0.02
- Nc1ccc(C(Br)CBr)cc1 → NC1C=CC(=C(Br)CBr)C=C1: 4.34 ± 0.03
- CC(Br)c1ccncc1 → CC(Br)=C1C=CNC=C1: 4.46 ± 0.03